[1,3] hydrogen shift, calculated reaction energy and barrier (gas phase, no zero-point energy; closed-shell steps only)

reaction energy, barrier in eV
CN1CCC(N)=N1 | CN1CCC(=N)N1 | 0.35 ± 0.02 | 2.47 ± 0.02
N[C@]1(Cl)CC(S)=C[C@H]1O | N[C@]1(Cl)CC(=S)C[C@H]1O | -0.16 ± 0.03 | 2.58 ± 0.03
C=C(S)/C(C#N)=C/O | CC(=S)/C(C#N)=C/O | -0.25 ± 0.02 | 2.33 ± 0.02
C/N=C/[C@H](N)[C@@H](C)S | C/N=[C-]/[C@H]([NH3+])[C@@H](C)S | 2.81 ± 0.02 | 3.08 ± 0.02
C=C(CC)N[C@H]1C[C@H]1Cl | CC/C(C)=N\[C@H]1C[C@H]1Cl | -0.11 ± 0.03 | 2.84 ± 0.03
CCC(N)(N)C[SiH2]C | C[CH-]C(N)([NH3+])C[SiH2]C | 3.12 ± 0.03 | 3.20 ± 0.02
COP/C(F)=C(\O)SC | COPC(F)C(=O)SC | -0.76 ± 0.03 | 2.10 ± 0.03
C/C=C1\OC(C)(C(C)=N)[SiH2]1 | C=C(N)C1(C)O/C(=C\C)[SiH2]1 | 0.17 ± 0.03 | 3.01 ± 0.03
C#CC(C)CCC=O | C#CC(C)C/C=C/O | 0.39 ± 0.01 | 3.13 ± 0.01
CSOC(=O)CC(=O)O | CSO/C(O)=C/C(=O)O | 0.37 ± 0.03 | 2.84 ± 0.03
O=C(O)CC(=O)OS | O=C(O)/C=C(\O)OS | 0.38 ± 0.02 | 2.89 ± 0.02
O=C(O)CC(=O)OC(F)(F)F | O=C(O)/C=C(/O)OC(F)(F)F | 0.85 ± 0.03 | 2.97 ± 0.03
CC(N)CC(=N)S | CC(N)CC(N)=S | -0.41 ± 0.02 | 1.35 ± 0.02
O=C(O)CC(=O)Oc1cccs1 | O=C(C=C(O)O)Oc1cccs1 | 0.30 ± 0.04 | 2.88 ± 0.04
CC1(F)CC(=O)CC=C1S | CC1(F)CC(O)=CC=C1S | 0.33 ± 0.03 | 2.96 ± 0.03
NN1OCCCC1=S | NN1OCCC=C1S | 0.47 ± 0.02 | 2.54 ± 0.02
CS(=O)OC(=O)CC(=O)O | CS(=O)O/C(O)=C/C(=O)O | 0.45 ± 0.03 | 2.93 ± 0.03